Isomers, calculated energies in kcal/mol (electronic energies, gas phase; best shapes found; ±0.6 kcal/mol)

C=C(C)C(=S)SCCF  0.0
C=C(CCF)C(=S)SC  0.0
C=C=C(SC)SCCF  26.9
C=C[C-](SCCF)[S+]=C  42.1

---

C=CC(=C)[C@@H](C)[C@@H](N)F  0.0
C[C@H](C1=CCC1)[C@@H](N)F  7.2
CCC=C=C(C)C(N)F  12.3

---

C/C=C1/SC1(N)/C=C(\N)F  0.0
CC#CC(N)(S)/C=C(\N)F  14.6
CC#CC([NH3+])([S-])CC(=N)F  20.8

---

CC1=C(/C=C\O)CCC1=N  0.0
C=C1C=CO[C@]2(CN2)[C@@H]1C  28.6
C=C(/C=C\O)C(C)=C=NC  36.9
CC(=C\C=O)/C(C)=C1\CN1  42.6
C=C(CC=O)/C(C)=C1\CN1  44.2
C=C(/C=C\O)/C(C)=C1\CN1  53.0
C=C(/C=C\O)[C@]1(C)[C@@H]2CN21  60.3

---

CCC1=C(O)CN(C)O1  0.0
CN(C)OC1(C=O)CC1  13.3
CCC(=C=O)ON(C)C  16.0

---

C/C=C/OB(C)C=C=CO  0.0
CB1O[C@H](C=C=CO)[C@@H]1C  5.3
CB(C=C=CO)C(C)C=O  19.8
C/[B-](=C/C=C\O)C(C)C#[O+]  34.2

---

COC1NCCC1=N  0.0
C=NC(OC)C(C)=N  13.3
C=NC(OC)C(=C)N  16.8
CO[C@H]1N2CC[C@]12N  32.4
CO[C@H]1N2CC[C@@]12N  33.4

---

C/C(O)=C1\CCCS1  0.0
CC1=C(O)SCCC1  1.5
C=CCC(C)C(O)=S  7.7
CC(=C=O)CCCS  17.4

---

BCOCC(=N)N  0.0
BCOC=C(N)N  9.8
N=C([NH3+])C1[BH2-]CO1  27.4

---

CCCC1=C(CC)CP(F)O1  0.0
CCCC(=O)/C(=C\PF)CC  25.6
CCC/C(O)=C(/C=P/F)CC  35.1